Reactions found by calculation (gas phase, no zero-point energy; reactants and products apart)

CC1O[CH:1]=[C:2]1Cl.O1C(=[O:3])[PH:4]1 → C[C@@H]1O[C@@H:1]([O:3]C2=[P:4]O2)[C@@H:2]1Cl (addition): broken P4–H5; formed C1–O3, C2–H5; activation energy 29.3 ± 0.8 kcal/mol, ΔE = -2.3 ± 2.1 kcal/mol

* * *

C=C(Br)/C(C(C)=[CH2:1])=C(\[SiH2]C)[NH2:2] → C=C(Br)C(=C(C)[CH3:1])C([SiH2]C)=[NH:2] ([1,5] hydrogen shift): broken N2–H3; formed C1–H3; activation energy 30.3 ± 0.8 kcal/mol, ΔE = +3.5 ± 0.8 kcal/mol

* * *

C[BH-:4](C)[N+](CCC(=[O:2])[OH:3])=[CH2:1] → C[B:4](C)N1CCC(=[O:3])[O:2][CH2:1]1.[H:5][H:6] (loss of hydrogen): broken O3–H5, B4–H6; formed C1–O2, H5–H6; activation energy 39.2 ± 0.7 kcal/mol, ΔE = -6.7 ± 0.7 kcal/mol

C[BH-:4](C)[N+](C[CH2:2]C(O)=[O:3])=[CH2:1] → C[B:4](C)N1C[CH:2]=C(O)[O:3][CH2:1]1.[H:5][H:6] (loss of hydrogen): broken C2–H5, B4–H6; formed C1–O3, H5–H6; activation energy 47.4 ± 0.7 kcal/mol, ΔE = +10.9 ± 0.7 kcal/mol

C[BH-](C)[N+](=[CH2:1])[CH2:2][CH2:3]C(O)=[O:4] → C[BH-](C)[N+]([CH2:1][O:4]C(O)=[CH2:3])=[CH2:2] ([3,3] sigmatropic shift): broken C2–C3; formed C1–O4; activation energy 49.4 ± 0.7 kcal/mol, ΔE = +37.2 ± 0.7 kcal/mol

C=[N+:1]([CH2:2]CC(=O)O)[BH-:3](C)C → C=[N:1][B:3](C)C.O=C(O)C[CH3:2] (fragmentation): broken N1–C2, B3–H4; formed C2–H4; activation energy 81.5 ± 0.7 kcal/mol, ΔE = -12.7 ± 0.7 kcal/mol